Calculated reactions, lowest barriers found (gas phase, no zero-point energy; reactants and products apart; closed-shell steps only)

**CCC1C=C(C)CCN1**
  C=NC(CC)CC(=C)C   barrier 3.36 ± 0.03 eV; ΔE = +0.74 ± 0.03 eV
  CC/C=C/C(C)CC=N   barrier 3.53 ± 0.03 eV; ΔE = +0.55 ± 0.03 eV
  C=C(C)CC/N=C\CC   barrier 4.36 ± 0.03 eV; ΔE = +0.81 ± 0.03 eV
  CC.CC1=CC=NCC1   barrier 4.37 ± 0.03 eV; ΔE = +0.63 ± 0.03 eV

**N#CF.O**
  N=C(O)F   barrier 1.91 ± 0.01 eV; ΔE = -1.50 ± 0.01 eV
  F.N#CO   barrier 2.26 ± 0.01 eV; ΔE = -0.56 ± 0.01 eV

**N#Cc1ccccc1.c1ccncc1**
  C1=C[C@@H]2C=N[C@H]1N=C2c1ccccc1   barrier 1.82 ± 0.04 eV; ΔE = +0.68 ± 0.04 eV
  N#CC1=CC=C[C@@H]2[C@@H]3C=C[C@@H](N=C3)[C@H]12   barrier 2.02 ± 0.05 eV; ΔE = +1.18 ± 0.05 eV
  N#C[C@@]12C=CC=C[C@@H]1[C@H]1C=C[C@@H]2C=N1   barrier 2.18 ± 0.05 eV; ΔE = +1.39 ± 0.04 eV
  N#C[C@]12C=C[C@H](C=C1)[C@@H]1N=CC=C[C@@H]12   barrier 2.22 ± 0.04 eV; ΔE = +1.48 ± 0.04 eV